[1,4] hydrogen shift, calculated (gas phase, electronic energies; closed-shell steps only; from a machine-learned potential)

(reaction energy; kJ/mol)
O/C(F)=C1\CCCCO1 → OC(F)C1=[O+][CH-]CCC1: 156 ± 3
CC(C)C(=N)C(N)=O → CC(C)=C([NH-])C(=[NH2+])O: 254 ± 2
C=C(CC)N(C)S → CC/C(C)=[N+](/C)[S-]: -20 ± 2
C/C=C/N(S)C(C)OC → CC/C=[N+](\[S-])C(C)OC: -20 ± 3
C=C=N[C@H](C)C[C@@H](C)N → CC#[N+][C-](C)CC(C)N: 80 ± 3
C=C(C)C(C)=C=NO → C=C(C)C(C)C#[N+][O-]: -12 ± 2
CCCC#CN=C=CO → CCCC#C[NH+]=C=C[O-]: 59 ± 3
CSc1coc(C)c1C → C=[S+][C-]1COC(C)=C1C: 178 ± 3
C=C(P)C(=C)SCN → C=C([PH-])/C(C)=[S+]/CN: 141 ± 9
C=C1N=C(CC)CN1N → C=C1[N-]/C(=C\C)C[NH+]1N: 162 ± 3
FC1SN=C(S)P1F → FC1=S=NC(S)P1F: 125 ± 2
CC1=C(SN)C(S)=COC1 → CC1COC=C(S)/C1=[S+]/[NH-]: 49 ± 3